Lowest calculated barriers found (electronic energies, gas phase; products apart; closed-shell steps only)

Reactions of CCC(O)C1(C)CC1
- CC[C@H]1O[C@@]1(C)CC: barrier 70 ± 1 kcal/mol, ΔE = 2 ± 1 kcal/mol
- C/C=C/C1(C)CC1.O: barrier 70 ± 1 kcal/mol, ΔE = 13 ± 1 kcal/mol
- C=C[C@H](C)[C@@H](O)CC: barrier 73 ± 1 kcal/mol, ΔE = -4 ± 1 kcal/mol
- C=C[C@H](C)[C@H](O)CC: barrier 73 ± 2 kcal/mol, ΔE = -3 ± 1 kcal/mol
- CC/C=C(\C)CCO: barrier 85 ± 1 kcal/mol, ΔE = -2 ± 1 kcal/mol
- CC.CC1(C=O)CC1: barrier 87 ± 1 kcal/mol, ΔE = 11 ± 1 kcal/mol
- CC(O)CC1(C)CC1: barrier 98 ± 1 kcal/mol, ΔE = 1 ± 1 kcal/mol